Computed reactions, easiest found (electronic energies, gas phase; products apart; closed-shell steps only)

From CC1OCC[Si]1(C)C

| product | barrier (kcal/mol) | reaction energy (kcal/mol) |
|---|---|---|
| C=C[Si](C)(C)CCO | 63.8 ± 0.6 | 6.8 ± 0.6 |
| C=C[Si](C)(C)C(C)O | 73.8 ± 0.6 | 9.1 ± 0.6 |
| C=[Si](C)C(C)OCC | 89.5 ± 0.6 | 46.9 ± 0.6 |
| C.CC1OCC=[Si]1C | 97.2 ± 0.6 | 56.5 ± 0.6 |

From C/C=C1/N/C1=C(/C)C(=O)O

| product | barrier (kcal/mol) | reaction energy (kcal/mol) |
|---|---|---|
| C/C=C1N=C/1C(C)=C(O)O | 19.8 ± 0.7 | 9.8 ± 0.7 |
| C=C(C(=O)O)C1=C(CC)N1 | 65.1 ± 0.7 | 18.4 ± 0.7 |
| C=C(C(=O)O)[C@]12N[C@H]1[C@@H]2C | 100.5 ± 2.1 | 11.5 ± 0.7 |